Calculated reactions (gas phase, no zero-point energy; relative to separate molecules; closed-shell steps only)

**C=C1C[C@H]2CC[C@]1(C)O2**

| product | barrier (kJ/mol) | kind |
|---|---|---|
| C=C1CCC(O)CC1=C | 306 ± 2 |  |
| C=C1C=CCCC1(C)O | 309 ± 2 |  |
| C=C1CC=CCC1(C)O | 333 ± 2 |  |
| C=C1CC1(C)CCC=O | 407 ± 8 |  |
| C=CCC1CCC(=C)O1 | 421 ± 2 |  |
| C=C1CC(CC)OC1=C | 426 ± 2 |  |
| C[C@]12C[C@H]3[C@H](C[C@]31C)O2 | 461 ± 2 |  |

---

**C=NC1(S)CS1.O[C@H]1N[C@]1(O)F**

| product | barrier (kJ/mol) | kind |
|---|---|---|
| O[C@H]1N[C@@]1(F)OCN[C@@]1(S)CS1 | 135 ± 4 | addition |